Computed reactions and barriers (gas phase, electronic energies; products apart; from a machine-learned potential)

CC(C)/C(N=[O:1])=C(\C#N)[NH2:2] → CC(C)/C(=N/[OH:1])C(C#N)=[NH:2] ([1,5] hydrogen shift): broken N2–H3; formed O1–H3; barrier 16 ± 3 kJ/mol, reaction energy -22 ± 3 kJ/mol

CC(C)/C(N=O)=C(\C#[N:2])[NH2:1] → CC(C)/C(=N\[O-])C(C#[NH+:2])=[NH:1] ([1,4] hydrogen shift): broken N1–H3; formed N2–H3; barrier 388 ± 3 kJ/mol, reaction energy +255 ± 9 kJ/mol

---

CCO[CH2:1][C:2](Cl)(OC)[Br:3] → CCO/[CH:1]=[C:2](/Cl)OC.[BrH:3] (loss of hydrogen bromide): broken C1–H4, C2–Br3; formed Br3–H4; barrier 159 ± 3 kJ/mol, reaction energy +90 ± 3 kJ/mol

CC[O:1][CH2:2][C:3](Cl)(OC)[Br:4] → CC[O:1][C:3](Cl)(OC)[CH2:2][Br:4] (rearrangement): broken O1–C2, C3–Br4; formed O1–C3, C2–Br4; barrier 222 ± 3 kJ/mol, reaction energy -46 ± 3 kJ/mol

CC[O:1][CH2:2][C:3](Br)(OC)[Cl:4] → CC[O:1][C:3](Br)(OC)[CH2:2][Cl:4] (rearrangement): broken O1–C2, C3–Cl4; formed O1–C3, C2–Cl4; barrier 270 ± 3 kJ/mol, reaction energy -31 ± 3 kJ/mol

COC(Cl)(Br)C[O:3][CH2:2][CH3:1] → COC(Cl)(Br)C[OH:3].[CH2:1]=[CH2:2] (loss of ethylene): broken C1–H4, C2–O3; formed O3–H4; barrier 294 ± 3 kJ/mol, reaction energy +68 ± 3 kJ/mol

C[CH2:1]OCC(Cl)(Br)[O:2][CH3:3] → C[C@@H:1]1OC[C@@](Cl)(Br)[O:2]1.[CH4:3] (loss of methane): broken C1–H4, O2–C3; formed C1–O2, C3–H4; barrier 347 ± 3 kJ/mol, reaction energy -24 ± 3 kJ/mol

---

NC(=[NH:1])[SH:2] → NC([NH2:1])=[S:2] ([1,3] hydrogen shift): broken S2–H3; formed N1–H3; barrier 111 ± 1 kJ/mol, reaction energy -54 ± 1 kJ/mol

N=C([NH2:1])[SH:2] → N=C([NH3+:1])[S-:2] ([1,3] hydrogen shift): broken S2–H3; formed N1–H3; barrier 142 ± 1 kJ/mol, reaction energy +69 ± 1 kJ/mol

N=[C:1]([NH2:2])[SH:3] → N=[C:1]=[NH:2].[SH2:3] (loss of hydrogen sulfide): broken C1–S3, N2–H4; formed S3–H4; barrier 224 ± 1 kJ/mol, reaction energy +80 ± 1 kJ/mol

N[C:2](=[NH:1])[SH:3] → N[C:2]#[N:1].[SH2:3] (loss of hydrogen sulfide): broken N1–H4, C2–S3; formed S3–H4; barrier 246 ± 1 kJ/mol, reaction energy +66 ± 1 kJ/mol

S[C:2](=[NH:1])[NH2:3] → S[C:2]#[N:1].[NH3:3] (loss of ammonia): broken N1–H4, C2–N3; formed N3–H4; barrier 272 ± 1 kJ/mol, reaction energy +61 ± 1 kJ/mol

---

COc1ccc([NH:3][C:2](=O)[OH:1])cc1 → COc1ccc([NH2:3])cc1.O=[C:2]=[O:1] (loss of carbon dioxide): broken O1–H4, C2–N3; formed N3–H4; barrier 189 ± 4 kJ/mol, reaction energy +11 ± 4 kJ/mol

COc1ccc([NH:2]C(O)=[O:1])cc1 → COc1ccc([N:2]=C(O)[OH:1])cc1 ([1,3] hydrogen shift): broken N2–H3; formed O1–H3; barrier 212 ± 4 kJ/mol, reaction energy +75 ± 4 kJ/mol

COc1ccc([NH:1]C(=O)O)[cH:2]c1 → COC1=C[CH2:2]/C(=[N:1]\C(=O)O)C=C1 (rearrangement): broken N1–H3; formed C2–H3; barrier 342 ± 4 kJ/mol, reaction energy +129 ± 4 kJ/mol

COc1ccc([NH:1]C(=O)O)[cH:2]c1 → COC1=C[CH2:2]/C(=[N:1]/C(=O)O)C=C1 (hydrogen shift): broken N1–H3; formed C2–H3; barrier 356 ± 4 kJ/mol, reaction energy +133 ± 4 kJ/mol

O=C(O)Nc1cc[c:1]([O:2][CH3:3])cc1 → O=C(O)Nc1cc[cH:1]cc1.[O:2]=[CH2:3] (loss of formaldehyde): broken C1–O2, C3–H4; formed C1–H4; barrier 460 ± 4 kJ/mol, reaction energy +51 ± 4 kJ/mol